Computed reactions, easiest found (electronic energies, gas phase; products apart, ions in contact; closed-shell steps only; ±1.8 kJ/mol)

reactant: N#CC/C=N\[OH2+]
product: [NH+]#CC/C=N\O
reaction energy: -71 kJ/mol
barrier: 40 kJ/mol

reactant: N#CC/C=N\[OH2+]
product: N#CCC#[NH+].O
reaction energy: -176 kJ/mol
barrier: 80 kJ/mol

reactant: N#CC/C=N\[OH2+]
product: N#CC/C=[NH+]\O
reaction energy: -84 kJ/mol
barrier: 160 kJ/mol

reactant: CCC(C)ON(C)C
product: C=NC.CCC(C)O
reaction energy: -63 kJ/mol
barrier: 248 kJ/mol